Isomers, calculated energies in kcal/mol (gas phase, no zero-point energy; best shapes found; machine-learned potential)

| isomer | energy |
|---|---|
| C[C@H]1CO[Si@H]2O[Si@H]2C1 | 0.0 |
| C1O[SiH2][Si@@H]2C[C@H]1CO2 | 11.7 ± 0.6 |
| C[C@@H]1CO[Si@H]([SiH]=O)C1 | 21.8 ± 0.6 |
| [SiH2-][O+]1C[C@@H]2CO[Si@H]1C2 | 41.8 ± 0.6 |
| C1O[SiH-][Si@@H]2C[C@H]1C[OH+]2 | 73.0 ± 0.6 |

| isomer | energy |
|---|---|
| COC(=O)[C@@H]1C[C@@H](O)CCO1 | 0.0 |
| COC(=O)C[C@@H]1OCC[C@H]1O | 1.0 ± 0.5 |
| COC(=O)/C=C\C(O)CCO | 8.3 ± 0.5 |
| CO/C(O)=C/C=C(/O)CCO | 30.3 ± 0.5 |
| COC(O)=C=CC(O)CCO | 54.4 ± 0.5 |

| isomer | energy |
|---|---|
| CNN(S)C#N | 0.0 |
| N=C1CNN1S | 2.5 ± 0.4 |
| N=C1C[NH2+]N1[S-] | 29.6 ± 0.4 |
| NC12CN1N2S | 30.6 ± 0.4 |

| isomer | energy |
|---|---|
| CC/N=C(\C)C(=N)N | 0.0 |
| CC/N=C(/C)C(=N)N | 5.2 ± 0.6 |
| CC(C(=N)N)N1CC1 | 20.7 ± 0.6 |
| CC(=C(N)N)N1CC1 | 33.0 ± 0.6 |
| C/C(=C(\[NH-])[NH3+])N1CC1 | 71.4 ± 0.6 |

| isomer | energy |
|---|---|
| C=NC(C)(N)NC#N | 0.0 |
| C/C(=N\C#N)N(C)N | 8.8 ± 0.6 |
| CC(=N)N(C)N=C=N | 22.8 ± 0.6 |
| CN1NC1(C)NC#N | 30.5 ± 0.6 |
| C/N=C(\C)NN=C=N | 31.2 ± 0.6 |
| CN1NC1(C)N=C=N | 34.5 ± 0.6 |
| C[N-]N/C(C)=[NH+]/C#N | 37.5 ± 0.6 |

| isomer | energy |
|---|---|
| CC(=O)CC(=O)/C=C/C(O)S(C)(=O)=O | 0.0 |
| C=C1CC(=O)[C@@H](C[C@H](O)S(C)(=O)=O)O1 | 0.1 ± 1.0 |
| C=S(=O)(O)C(O)/C=C/C(=O)CC(C)=O | 47.4 ± 1.0 |

| isomer | energy |
|---|---|
| CCC=C=NC=S | 0.0 |
| CCC#C/N=C\S | 5.2 ± 0.5 |
| S/C=N\[C]C1CC1 | 29.6 ± 0.5 |

| isomer | energy |
|---|---|
| CCC(O)/C=C/C(=O)C(F)(F)F | 0.0 |
| CC[C@@H]1O[C@@H]1/C=C(\O)C(F)(F)F | 12.6 ± 0.8 |
| CC[C@@H]1O[C@@H]1CC(=O)C(F)(F)F | 13.1 ± 0.8 |
| C[C@@H]1[C@@H](O)[C@@H]1/C=C(\O)C(F)(F)F | 14.4 ± 0.8 |
| CCC(O)C=C=C(O)C(F)(F)F | 23.4 ± 0.8 |

| isomer | energy |
|---|---|
| CC1=CC(/N=C/S)=NCC1C | 0.0 |
| CC1=C/C(=N/CS)N=CC1C | 1.2 ± 0.8 |
| C=NC1=N[C@@H](S)[C@@H](C)C(C)=C1 | 6.5 ± 0.8 |
| CC1=CC(NC[S-])=[N+]=CC1C | 22.4 ± 0.8 |
| C[C@@H]1C=NC(N2CS2)=C[C@H]1C | 27.0 ± 0.8 |

| isomer | energy |
|---|---|
| CC(=O)/C(P)=C(/C)C(C)C | 0.0 |
| CC1=C(P)C(C)(C(C)C)O1 | 12.7 ± 0.7 |
| CC(C)[C@@]1(C)O[C@]2(C)P[C@@H]21 | 18.1 ± 0.7 |